Loss of methanol, calculated (gas phase, electronic energies; products apart; closed-shell steps only; ±0.6 kcal/mol)

(barrier, reaction energy; kcal/mol)
CN/C=C1\NC1OC → CN/C=C1C=N/1.CO: 59.4, +27.7
CO[C@](C)(F)[C@@H](C)Cl → C=C(F)C(C)Cl.CO: 76.4, +27.8
COC(O)(CCN)OC → CO.CO/C(O)=C/CN: 71.7, +24.7
COCCOC(=O)C(C)S → C=COC(=O)C(C)S.CO: 76.7, +15.6
CO[C@H]1C(Cl)=C(Cl)C[C@@H]1Br → CO.ClC1=CC(Br)C=C1Cl: 65.9, +17.2
C=C[C@H]1[C@H](F)CC[C@@H]1OC → C=CC1=CCCC1F.CO: 66.8, +10.1
COC(C)(C)C#CCl → C=C(C)C#CCl.CO: 68.5, +15.3
C=C(F)CN(C)OC → C=C(F)/C=N/C.CO: 59.6, -18.9
C=C(F)CN(C)OC → C=C(F)/C=N\C.CO: 60.1, -15.2
C=C(NC)N(C)OC → C=NC(=C)NC.CO: 53.9, -17.1
C=C(F)CN(C)OC → C=NCC(=C)F.CO: 59.4, -15.2
CO[C@H](C)[C@H](C)C(O)(O)OC → CO.CO[C@H](C)[C@H](C)C(=O)O: 41.4, +2.4